Calculated reactions (electronic energies, gas phase; relative to separate molecules; ±1.3 kJ/mol)

CC(C)C1[CH2:1][O:2]1.[OH2:3] → CC(C)C([CH2:1][OH:3])[OH:2] (two become one): broken C1–O2, O3–H4; formed C1–O3, O2–H4; ΔE -102 kJ/mol   barrier 213 kJ/mol